Easiest reactions found, calculated (gas phase, no zero-point energy; reactants and products apart; closed-shell steps only)

CCC1(S)CP1
1. CCC(=S)CP; barrier 47.4 ± 0.4 kcal/mol; energy change -1.2 ± 0.4 kcal/mol
2. C/C=C(/S)CP; barrier 59.8 ± 2.0 kcal/mol; energy change 3.2 ± 0.4 kcal/mol
3. CCC(=P)CS; barrier 60.9 ± 2.0 kcal/mol; energy change 3.0 ± 0.4 kcal/mol
4. C=C(CC)PS; barrier 61.6 ± 2.0 kcal/mol; energy change -10.5 ± 0.4 kcal/mol
5. CCC1=PC1.S; barrier 63.4 ± 0.4 kcal/mol; energy change 29.3 ± 0.4 kcal/mol  (loss of hydrogen sulfide)
6. CCC(=S)PC; barrier 64.8 ± 0.4 kcal/mol; energy change -5.2 ± 0.4 kcal/mol
7. CCC1=CP1.S; barrier 78.9 ± 2.0 kcal/mol; energy change 35.8 ± 0.4 kcal/mol  (loss of hydrogen sulfide)

---

COC1=CCCCC1(Cl)Br
1. Br.COC1=C(Cl)CCC=C1; barrier 38.2 ± 0.7 kcal/mol; energy change 19.1 ± 0.8 kcal/mol  (loss of hydrogen bromide)
2. COC1=C(Br)CCC=C1.Cl; barrier 44.8 ± 0.7 kcal/mol; energy change 17.4 ± 0.7 kcal/mol  (loss of hydrogen chloride)
3. C[C@H]1CCC[C@@](Cl)(Br)C1=O; barrier 76.4 ± 0.7 kcal/mol; energy change -19.6 ± 0.7 kcal/mol  ([1,3] shift of a group)

---

C=CC1/C(=C/S)C1(C)C
1. C=C/C=C(\C=S)C(C)C; barrier 35.6 ± 2.1 kcal/mol; energy change -21.9 ± 0.6 kcal/mol

---

CCC(=C=CSN)OC
1. CC/C(=C/[CH-][S+]=N)OC; barrier 34.6 ± 0.6 kcal/mol; energy change 2.7 ± 0.6 kcal/mol  ([1,4] hydrogen shift)
2. C#CC(CC)(OC)SN; barrier 41.1 ± 0.8 kcal/mol; energy change 9.0 ± 0.6 kcal/mol  ([1,3] shift of a group)
3. C#CC(CC)OC.N=S; barrier 52.3 ± 0.6 kcal/mol; energy change 47.8 ± 2.1 kcal/mol
4. C=O.CCC#CCSN; barrier 56.9 ± 0.6 kcal/mol; energy change 15.4 ± 0.6 kcal/mol  (loss of formaldehyde)
5. CCC(=O)/C(C)=C/SN; barrier 65.8 ± 0.6 kcal/mol; energy change -36.8 ± 0.6 kcal/mol  ([1,3] shift of a group)
6. C=C.COC#CCSN; barrier 66.1 ± 0.6 kcal/mol; energy change 41.7 ± 0.6 kcal/mol  (loss of ethylene)

---

C=C1C=C(Cl)C[C@H](C=O)[C@@H]1C
1. C=C(Cl)[C@H]1OC=C[C@H](C)C1=C; barrier 60.5 ± 0.8 kcal/mol; energy change 23.3 ± 0.8 kcal/mol  ([3,3] sigmatropic shift)
2. C[C@@H]1C2=C[C@@]3(Cl)C[C@@H]1[C@H]3OC2; barrier 65.7 ± 0.8 kcal/mol; energy change 59.4 ± 0.8 kcal/mol
3. C=C1[C@@H]2OC[C@@H](C=C2Cl)[C@@H]1C; barrier 70.7 ± 0.8 kcal/mol; energy change 13.4 ± 0.8 kcal/mol
4. CC1=CC(Cl)=C[C@H](C=O)[C@@H]1C; barrier 71.1 ± 0.8 kcal/mol; energy change 1.6 ± 0.8 kcal/mol  ([1,5] hydrogen shift)

---

CCC(S)CC(C)(C)C
1. C/C=C\CC(C)(C)C.S; barrier 67.8 ± 0.6 kcal/mol; energy change 18.2 ± 0.6 kcal/mol  (loss of hydrogen sulfide)
2. CC.CC(C)(C)CC=S; barrier 78.2 ± 0.6 kcal/mol; energy change 19.6 ± 0.6 kcal/mol  (loss of ethane)
3. CC(S)CCC(C)(C)C; barrier 84.2 ± 0.6 kcal/mol; energy change -1.9 ± 0.6 kcal/mol
4. CC(C)(C)C.CCC=S; barrier 86.1 ± 0.7 kcal/mol; energy change 18.7 ± 0.6 kcal/mol
5. CCC(CS)C(C)(C)C; barrier 89.4 ± 0.6 kcal/mol; energy change 2.5 ± 0.6 kcal/mol
6. C=C(C)C.CCC(C)S; barrier 109.4 ± 0.6 kcal/mol; energy change 20.1 ± 0.6 kcal/mol

---

C=CC(C)(S)C(C)(C)CC
1. CCC(C)(C)[C@]1(C)S[C@@H]1C; barrier 56.4 ± 0.7 kcal/mol; energy change -5.7 ± 0.7 kcal/mol
2. C=CC(=C)C(C)(C)CC.S; barrier 65.5 ± 2.2 kcal/mol; energy change 15.8 ± 0.7 kcal/mol  (loss of hydrogen sulfide)
3. C=CC(C)=S.CCC(C)C; barrier 70.6 ± 0.7 kcal/mol; energy change 11.8 ± 0.7 kcal/mol
4. CC1(C)CCCCC1(C)S; barrier 106.5 ± 0.7 kcal/mol; energy change -24.2 ± 0.7 kcal/mol

---

O=C(Cl)C1(Cl)N=C1Br
1. O=C(Cl)C(Cl)=C=NBr; barrier 33.9 ± 2.1 kcal/mol; energy change 3.6 ± 0.6 kcal/mol
2. N#CC(Cl)(Br)C(=O)Cl; barrier 38.1 ± 2.1 kcal/mol; energy change -24.7 ± 0.6 kcal/mol
3. [O-]/C(Cl)=C(/Cl)[N+]#CBr; barrier 45.6 ± 2.1 kcal/mol; energy change 9.3 ± 0.6 kcal/mol  (ring opening)
4. O=C(Cl)C1=NC1(Cl)Br; barrier 50.0 ± 0.6 kcal/mol; energy change 5.2 ± 0.6 kcal/mol  ([1,3] shift of a group)
5. O=C(Cl)C1=C(Br)N1Cl; barrier 63.0 ± 0.6 kcal/mol; energy change 47.6 ± 0.6 kcal/mol  ([1,3] shift of a group)

---

CO/C=C1/CO1.O/C=C1/NC1O
1. CO[C@H]1C(=O)C[C@H](O)[C@@]12N[C@H]2O; barrier 25.1 ± 0.8 kcal/mol; energy change -88.8 ± 0.8 kcal/mol
2. COC[C@]1(O/C=C2/N[C@@H]2O)CO1; barrier 45.6 ± 0.8 kcal/mol; energy change -30.9 ± 0.8 kcal/mol  (addition)

---

NC1=C(N)CCC=C1
1. NC1=CCCC=C1N; barrier 44.9 ± 0.6 kcal/mol; energy change -1.1 ± 0.6 kcal/mol  ([1,5] hydrogen shift)
2. NC1=CC=CCC1N; barrier 45.5 ± 0.6 kcal/mol; energy change 1.0 ± 0.6 kcal/mol  ([1,5] hydrogen shift)
3. NC1=CC[C@H]2C[C@@]12N; barrier 68.2 ± 2.1 kcal/mol; energy change 13.4 ± 0.6 kcal/mol
4. N=C1CCCC=C1N; barrier 72.2 ± 0.6 kcal/mol; energy change -6.8 ± 0.6 kcal/mol  ([1,5] hydrogen shift)
5. NC1=C[C@H]2C[C@H]2[C@H]1N; barrier 73.9 ± 0.6 kcal/mol; energy change 14.1 ± 0.6 kcal/mol

---

C=C1CC(C)C(=N)O1
1. C=C(O)CC(C)C#N; barrier 65.4 ± 0.6 kcal/mol; energy change 2.3 ± 0.6 kcal/mol
2. CC1CC(=O)CC1=N; barrier 72.2 ± 0.6 kcal/mol; energy change -6.3 ± 0.6 kcal/mol  ([1,3] shift of a group)
3. C=C(O)CC(C)=C=N; barrier 77.1 ± 0.6 kcal/mol; energy change 29.4 ± 0.6 kcal/mol
4. C=C1CC(C)=C(N)O1; barrier 80.7 ± 0.6 kcal/mol; energy change 9.9 ± 0.6 kcal/mol  ([1,3] hydrogen shift)
5. CC(=O)CC(C)=C=N; barrier 86.1 ± 0.6 kcal/mol; energy change 18.0 ± 0.6 kcal/mol
6. C=C=CC(C)C(N)=O; barrier 95.2 ± 0.6 kcal/mol; energy change 12.5 ± 0.6 kcal/mol

---

C/C=C(\CCC)NC
1. C=C.C=C(CC)NC; barrier 59.2 ± 0.6 kcal/mol; energy change 25.1 ± 0.6 kcal/mol  (loss of ethylene)
2. CCC/C(CC)=N\C; barrier 61.1 ± 0.6 kcal/mol; energy change -3.2 ± 0.6 kcal/mol  ([1,3] hydrogen shift)
3. C/C=C(\[CH-]CC)[NH2+]C; barrier 74.5 ± 0.6 kcal/mol; energy change 61.7 ± 0.6 kcal/mol  ([1,3] hydrogen shift)
4. C/C=C(\C)NC.C=C; barrier 84.5 ± 2.1 kcal/mol; energy change 25.5 ± 0.6 kcal/mol  (loss of ethylene)